Calculated reactions (gas phase, no zero-point energy; relative to separate molecules; closed-shell steps only)

Reactant: C/C=C(\Cl)N(O)CF
Product: CC/C(Cl)=[N+](\[O-])CF
Barrier: 144 ± 2 kJ/mol

Reactant: C/C=C(\Cl)N(O)CF
Product: C/C=C(Cl)/N=C\F.O
Barrier: 280 ± 2 kJ/mol

Reactant: C/C=C(\Cl)N(O)CF
Product: C/C=C(/O)N(Cl)CF
Barrier: 309 ± 2 kJ/mol

Reactant: C=C(ON)C(Cl)(Cl)C(C)OC
Product: C=C(ON)/C(Cl)=C(/C)OC.Cl
Barrier: 213 ± 3 kJ/mol

Reactant: C=C(ON)C(Cl)(Cl)C(C)OC
Product: C=C(ONC)C(Cl)(Cl)C(C)O
Barrier: 339 ± 3 kJ/mol

Reactant: C=C(ON)C(Cl)(Cl)C(C)OC
Product: CC=O.CCC(ON)=C(Cl)Cl
Barrier: 341 ± 3 kJ/mol

Reactant: C=C(ON)C(Cl)(Cl)C(C)OC
Product: C[C@@H]1OC[C@](C)(ON)C1(Cl)Cl
Barrier: 397 ± 3 kJ/mol

Reactant: C=C(S)P(C)O
Product: C=C1S[PH]1(C)O
Barrier: 112 ± 2 kJ/mol

Reactant: C=C(S)P(C)O
Product: CC(=S)P(C)O
Barrier: 240 ± 2 kJ/mol

Reactant: C=C(S)P(C)O
Product: C=PC(=C)S.O
Barrier: 282 ± 2 kJ/mol

Reactant: C=C(S)P(C)O
Product: C=CS.CP=O
Barrier: 286 ± 2 kJ/mol

Reactant: C=C(S)P(C)O
Product: C=C(O)P(C)S
Barrier: 298 ± 2 kJ/mol

Reactant: CC1=C[C@@H](PN)[C@H]1C#CF
Product: C/C(C=C=CF)=C/C=P/N
Barrier: 91 ± 3 kJ/mol

Reactant: CC1=C[C@@H](PN)[C@H]1C#CF
Product: CC(/C=C\PN)=C\C#CF
Barrier: 123 ± 3 kJ/mol

Reactant: NC1=C(Cl)OCO/C1=N\S
Product: N/C(C#[N+][S-])=C(\Cl)OCO
Barrier: 212 ± 3 kJ/mol

Reactant: NC1=C(Cl)OCO/C1=N\S
Product: C=O.NC(=C=NS)C(=O)Cl
Barrier: 212 ± 3 kJ/mol

Reactant: NC1=C(Cl)OCO/C1=N\S
Product: NC1=C(Cl)OCO/C1=[NH+]\[S-]
Barrier: 217 ± 3 kJ/mol

Reactant: NC1=C(Cl)OCO/C1=N\S
Product: [NH-]C1=C(Cl)OCO/C1=[NH+]\S
Barrier: 234 ± 3 kJ/mol

Reactant: NC1=C(Cl)OCO/C1=N\S
Product: NC1=C(N=S)OCOC1Cl
Barrier: 312 ± 3 kJ/mol

Reactant: C#CN(N)SCSC
Product: C[S+]1C=[C-]N(N)SC1
Barrier: 122 ± 2 kJ/mol

Reactant: C#CN(N)SCSC
Product: C=C=NN.CSC=S
Barrier: 138 ± 2 kJ/mol

Reactant: F[C@@H]1O[C@@H]2C[C@]12Br
Product: O=CC/C(Br)=C/F
Barrier: 172 ± 2 kJ/mol

Reactant: C=CC(N)SN.N/C(=C/Cl)CS
Product: C[C@H]([C@H](Cl)/C(N)=C/S)[C@@H](N)SN
Barrier: 138 ± 4 kJ/mol

Reactant: C=CC(N)SN.N/C(=C/Cl)CS
Product: NSC(N)CCN/C(=C/Cl)CS
Barrier: 261 ± 4 kJ/mol